Calculated reactions, lowest barriers found (gas phase, no zero-point energy; machine-learned potential)

O=C1C[C@]2(Br)N[C@H]12
→ C=C(Br)NC=C=O: Ea = 115 ± 2 kJ/mol, energy change -11 ± 2 kJ/mol
→ [O-]C1=C[NH+]=C(Br)C1: Ea = 115 ± 9 kJ/mol, energy change -50 ± 2 kJ/mol
→ N=C1CC(=O)C1Br: Ea = 224 ± 9 kJ/mol, energy change -74 ± 2 kJ/mol
→ C=C([O-])C1[NH+]=C1Br: Ea = 249 ± 9 kJ/mol, energy change +243 ± 9 kJ/mol
→ C=C(O)C1N=C1Br: Ea = 253 ± 2 kJ/mol, energy change +37 ± 2 kJ/mol
→ OC1=C[C@]2(Br)N[C@H]12: Ea = 344 ± 2 kJ/mol, energy change +110 ± 2 kJ/mol